Isomers, calculated energies in kJ/mol (electronic energies, gas phase; best shapes found; machine-learned potential, ±2 kJ/mol)

C#CCC/C(C)=N/O  0
C=C1CCC1(C)N=O  35
CC1=C(CN=O)CC1  46

C[C@@H]1C(C)(C)CN[Si@@]1(C)O  0
C=C(C)[C@@H](C)[Si@](C)(O)NC  69
C=N[Si@@](C)(O)[C@H](C)C(C)C  91
CCC(C)(C)C/N=[Si](/C)O  169
C=[Si](O)NCC(C)(C)CC  192

CC(C)(N)C=C=S  0
CC(C)(N)C#CS  56
CC1(C)N/C1=C/S  75
CC1(C)[C-]=C(S)[NH2+]1  267

C[C@@]1(F)OCC[C@H]1O  0
O[C@@H]1CCOC[C@@H]1F  37
C=C(F)C(O)CCO  96
C[C@@]1(F)O[C@H]1CCO  107

B/C=C(/SC)[SiH](C)Br  0
BC(C(=S)Br)[SiH](C)C  91
B[C@@H]1[Si@H](C)[C@@]1(Br)SC  172

C/C=C(/CCl)C(=O)C(C)=O  0
C=C/C(CCl)=C(\O)C(C)=O  11
C=C(O)C(=O)/C(=C\C)CCl  19
C=C[C@@]1(CCl)O[C@H](C)C1=O  85